Computed activation energies (gas phase, no zero-point energy; closed-shell steps only; from a machine-learned potential)

reactant: C=CCCC(Cl)OC
product: C=CC/C=C\OC.Cl
barrier: 40.7 ± 0.6 kcal/mol

reactant: C=CCCC(Cl)OC
product: C=CC/C=C/OC.Cl
barrier: 41.5 ± 0.6 kcal/mol

reactant: C=CCCC(Cl)OC
product: C=CCC(CCl)OC
barrier: 74.0 ± 0.6 kcal/mol

reactant: C=CCCC(Cl)OC
product: C=CCCC=O.CCl
barrier: 74.5 ± 0.6 kcal/mol

reactant: C=CCCC(Cl)OC
product: COC1(Cl)CCCC1
barrier: 102.8 ± 0.6 kcal/mol

reactant: CCC(C)N(C)CC(=O)Cl
product: CCC(C)N(C)C=C=O.Cl
barrier: 46.5 ± 0.7 kcal/mol

reactant: CCC(C)N(C)CC(=O)Cl
product: C=C(O)Cl.C=NC(C)CC
barrier: 63.2 ± 0.7 kcal/mol

reactant: CCC(C)N(C)CC(=O)Cl
product: C/C=[N+](\C)CC(=O)CC.[Cl-]
barrier: 75.3 ± 0.7 kcal/mol

reactant: CCC(C)N(C)CC(=O)Cl
product: C[C@@H]1[C@@H](C)[C@@](O)(Cl)CN1C
barrier: 81.0 ± 0.7 kcal/mol

reactant: CCC(C)N(C)CC(=O)Cl
product: CC[C@@H]1CO[C@@H](Cl)CN1C
barrier: 102.6 ± 2.1 kcal/mol

reactant: C[C@@H]1[C@@H](C)C[C@H]2C[SiH2][C@@H]1O2
product: C[C@@H]1[C@@H](C)C=CC[SiH2][C@@H]1O
barrier: 73.4 ± 0.7 kcal/mol

reactant: C[C@@H]1[C@@H](C)C[C@H]2C[SiH2][C@@H]1O2
product: CC(C)[C@@H](C)[C@H]1OC=C[SiH2]1
barrier: 103.6 ± 0.7 kcal/mol

reactant: C[C@@H]1[C@@H](C)C[C@H]2C[SiH2][C@@H]1O2
product: C=C[C@H]1O[C@@H](CCC)C[SiH2]1
barrier: 112.0 ± 0.7 kcal/mol